Retro-[4+2] cycloaddition, calculated barrier (electronic energies, gas phase; closed-shell steps only; ±0.6 kcal/mol)

(barrier; kcal/mol)
CSC1=NN=C=CC1 → C=CC#N.CSC#N: 4.2
COP1CCC(C)=C=N1 → C=C(C)C#N.C=POC: 27.8
CC1=C=C(O)SSC1 → C=S.CC#CC(O)=S: 32.7
CN1NC=CCC1(C)O → C/N=C(/C)O.C=CC=N: 45.6
C[SiH]1CCOC=C1F → C/[SiH]=C(/F)C=O.C=C: 51.4
C[SiH]1CCOC=C1F → C/[SiH]=C(\F)C=O.C=C: 51.7
COC1(F)CCC(N)=C=N1 → C=C.CO/C(F)=N/C#CN: 52.8
CC(C)C1CN=CCO1 → C=CN=C.CC(C)C=O: 55.7
C=C=C1N=CCCO1 → C=C=C=NC=C.C=O: 59.5
CC1=C[C@@H](C)[C@@H](C)CN1 → C/C=C/C(C)=N.C=CC: 64.4
NC1=NC(=S)C(=O)CC1 → C=C(N)N=C=S.C=C=O: 75.3
C=C1CC=NOC1Cl → C=C=CCl.C=CN=O: 79.4